Easiest reactions found, calculated (gas phase, no zero-point energy; reactants and products apart; closed-shell steps only; machine-learned potential)

Reactions of CO[C@]1(C)O[C@@H]1O
  CC(=O)C=O.CO   energy change -3 ± 1 kJ/mol, Ea = 109 ± 1 kJ/mol  (loss of methanol)
  COC(C)(O)C=O   energy change -60 ± 1 kJ/mol, Ea = 156 ± 1 kJ/mol

Reactions of C1CCPOC1
  CCCCP=O   energy change 11 ± 2 kJ/mol, Ea = 266 ± 9 kJ/mol
  C=CCCPO   energy change 52 ± 2 kJ/mol, Ea = 332 ± 2 kJ/mol
  O=CCCCP   energy change 87 ± 2 kJ/mol, Ea = 367 ± 2 kJ/mol
  O=[PH]1CCCC1   energy change -81 ± 2 kJ/mol, Ea = 377 ± 9 kJ/mol  ([1,2] shift of a group)
  CC1CCPO1   energy change -6 ± 2 kJ/mol, Ea = 383 ± 2 kJ/mol

Reactions of C=C1CCCC=C1Cl
  CC1=C(Cl)C=CCC1   energy change -2 ± 2 kJ/mol, Ea = 288 ± 2 kJ/mol  ([1,5] hydrogen shift)
  ClC1=C2CCCC1C2   energy change 217 ± 2 kJ/mol, Ea = 325 ± 2 kJ/mol  (ring closure (ring of 4))
  C=C1C#CCCC1.Cl   energy change 288 ± 2 kJ/mol, Ea = 382 ± 2 kJ/mol  (loss of hydrogen chloride)
  C=CC(=C)C(Cl)C=C   energy change 109 ± 2 kJ/mol, Ea = 407 ± 2 kJ/mol

Reactions of C=C/C(S)=C(/C)CS
  C/C=C(/S)C1(C)CS1   energy change -17 ± 2 kJ/mol, Ea = 155 ± 2 kJ/mol
  C/C=C(S)\C(C)=C\S   energy change -9 ± 2 kJ/mol, Ea = 164 ± 2 kJ/mol  ([1,5] hydrogen shift)
  CC1(CS)CC=C1S   energy change 21 ± 2 kJ/mol, Ea = 176 ± 2 kJ/mol  (ring closure (ring of 4))
  C=C(C)/C(S)=C\CS   energy change 1 ± 2 kJ/mol, Ea = 183 ± 2 kJ/mol  ([1,5] shift of a group)
  CC1=C(S)C(C)SC1   energy change -91 ± 2 kJ/mol, Ea = 197 ± 9 kJ/mol
  C=C[C@H](S)[C@]1(C)CS1   energy change -1 ± 2 kJ/mol, Ea = 234 ± 2 kJ/mol
  C=C=C(S)C(=C)C.S   energy change 129 ± 2 kJ/mol, Ea = 236 ± 9 kJ/mol  (loss of hydrogen sulfide)

Reactions of C[C@H]1O[C@@]1(C)S.NC(=S)/C=C/Cl
  C[C@H]1O[C@@]1(C)SS/C(N)=C/CCl   energy change -78 ± 4 kJ/mol, Ea = 204 ± 9 kJ/mol  (addition)
  C[C@H]1O[C@]1(S)C[C@H](Cl)/C=C(/N)S   energy change -35 ± 4 kJ/mol, Ea = 226 ± 4 kJ/mol  (addition)

Reactions of C=C(C)Cc1cccc(N)c1
  C[C@H]1C[C@@H]1c1cccc(N)c1   energy change 28 ± 3 kJ/mol, Ea = 301 ± 9 kJ/mol
  C[C@]12C[C@@H]3C=C[C@]1(C=C3N)C2   energy change 276 ± 4 kJ/mol, Ea = 303 ± 3 kJ/mol
  C=C(C)CC1=CC=CC(=N)C1   energy change 109 ± 3 kJ/mol, Ea = 335 ± 3 kJ/mol  ([1,3] hydrogen shift)
  C=C(C)CC1=CC(=N)CC=C1   energy change 111 ± 3 kJ/mol, Ea = 339 ± 3 kJ/mol  (hydrogen shift)

Reactions of CN=C=C1CC1.NNC(=O)Cl
  C/N=C(/C1CC1)N(N)C(=O)Cl   energy change -159 ± 3 kJ/mol, Ea = 58 ± 3 kJ/mol  (addition)

Reactions of CC(C)Cc1cccc(C(=O)N=[N+]=[N-])c1
  CC(C)Cc1cccc(N=C=O)c1.N#N   energy change -222 ± 4 kJ/mol, Ea = 133 ± 4 kJ/mol  (loss of nitrogen)

Reactions of C=N/C(C(=O)CC)=C(\C)SC
  C#[N+]/C(=C(\[O-])CC)C(C)SC   energy change 96 ± 3 kJ/mol, Ea = 257 ± 3 kJ/mol  ([1,4] hydrogen shift)
  CCC(=O)C1=NCCC1SC   energy change -91 ± 3 kJ/mol, Ea = 294 ± 3 kJ/mol
  C=NC1=C(C)SC1(CC)OC   energy change 49 ± 3 kJ/mol, Ea = 342 ± 9 kJ/mol

Reactions of ClC1=C2CC12Cl.OC#C/C=C\O
  O[C]C(/C=C\O)=C1/CC(Cl)=C1Cl   energy change -240 ± 4 kJ/mol, Ea = 4 ± 4 kJ/mol

Reactions of CC(=O)Cc1cccc(CP(C)C)c1
  CP(C)CC1=CCC=C2CC(=O)CC21   energy change 78 ± 4 kJ/mol, Ea = 397 ± 9 kJ/mol

Reactions of CC1=CCSCN1
  C=CC(C)=N.C=S   energy change 158 ± 2 kJ/mol, Ea = 186 ± 2 kJ/mol  (retro-[4+2] cycloaddition)
  C=N/C(C)=C\CS   energy change 75 ± 2 kJ/mol, Ea = 244 ± 2 kJ/mol
  C=CC(C)NC=S   energy change 27 ± 2 kJ/mol, Ea = 305 ± 2 kJ/mol